[R]C1=NNCC1 (ring opening): computed barriers for 33 substituents R (gas phase, electronic energies; closed-shell steps only; lowest routes found)

R = methoxymethyl: COCC1=NNCC1 → C=[NH+][N-]C(=C)COC

barrier, kcal/mol
FC(F)(F)OC1=NNCC1 → C=[NH+][N-]C(=C)OC(F)(F)F: 63.0 ± 0.7
c1ccc(OC2=NNCC2)cc1 → C=[NH+][N-]C(=C)Oc1ccccc1: 63.2 ± 0.8
SC1=NNCC1 → C=[NH+][N-]C(=C)S: 63.4 ± 0.4
COC1=NNCC1 → C=[NH+][N-]C(=C)OC: 63.8 ± 0.5
ClC1=NNCC1 → C=[NH+][N-]C(=C)Cl: 64.6 ± 0.4
BrC1=NNCC1 → C=[NH+][N-]C(=C)Br: 64.6 ± 0.4
N#CCC1=NNCC1 → C=[NH+][N-]C(=C)CC#N: 65.2 ± 0.6
C1CC(C2CC2)=NN1 → C=[NH+][N-]C(=C)C1CC1: 65.2 ± 0.6
C1=NNCC1 → C=C[N-][NH+]=C: 65.4 ± 0.4
CC1=NNCC1 → C=[NH+][N-]C(=C)C: 65.6 ± 0.4
CCC1=NNCC1 → C=[NH+][N-]C(=C)CC: 65.6 ± 0.5
CS(=O)(=O)C1=NNCC1 → C=[NH+][N-]C(=C)S(C)(=O)=O: 65.6 ± 0.6
CC(=O)CC1=NNCC1 → C=[NH+][N-]C(=C)CC(C)=O: 65.7 ± 0.7
c1ccc(CC2=NNCC2)cc1 → C=[NH+][N-]C(=C)Cc1ccccc1: 65.9 ± 0.9
CC(C)C1=NNCC1 → C=[NH+][N-]C(=C)C(C)C: 65.9 ± 0.6
ClCC1=NNCC1 → C=[NH+][N-]C(=C)CCl: 66.5 ± 0.5
c1coc(C2=NNCC2)c1 → C=[NH+][N-]C(=C)c1ccco1: 66.6 ± 0.7
FCC1=NNCC1 → C=[NH+][N-]C(=C)CF: 66.6 ± 0.5
FC(F)(F)C1=NNCC1 → C=[NH+][N-]C(=C)C(F)(F)F: 66.6 ± 0.7
[SiH3]C1=NNCC1 → C=[NH+][N-]C(=C)[SiH3]: 66.7 ± 0.4
COCC1=NNCC1 → C=[NH+][N-]C(=C)COC: 67.0 ± 0.6
CC(C)(C)C1=NNCC1 → C=[NH+][N-]C(=C)C(C)(C)C: 67.1 ± 0.7
C[Si](C)(C)C1=NNCC1 → C=[NH+][N-]C(=C)[Si](C)(C)C: 67.3 ± 0.7
C#CC1=NNCC1 → C#CC(=C)[N-][NH+]=C: 67.5 ± 0.5
CC#CC1=NNCC1 → C=[NH+][N-]C(=C)C#CC: 67.5 ± 0.6
Clc1ccc(C2=NNCC2)cc1 → C=[NH+][N-]C(=C)c1ccc(Cl)cc1: 67.8 ± 0.9
OB(O)C1=NNCC1 → C=[NH+][N-]C(=C)B(O)O: 67.8 ± 0.6
N#Cc1ccc(C2=NNCC2)cc1 → C=[NH+][N-]C(=C)c1ccc(C#N)cc1: 67.8 ± 0.9
COc1ccc(C2=NNCC2)cc1 → C=[NH+][N-]C(=C)c1ccc(OC)cc1: 67.9 ± 0.9
c1ccc(C2=NNCC2)cc1 → C=[NH+][N-]C(=C)c1ccccc1: 68.0 ± 0.8
C=C(C)C1=NNCC1 → C=[NH+][N-]C(=C)C(=C)C: 69.2 ± 0.6
O=C(O)C1=NNCC1 → C=[NH+][N-]C(=C)C(=O)O: 70.0 ± 0.6
OCCC1=NNCC1 → C=[NH+][N-]C(=C)CCO: 70.0 ± 0.6